Isomers, calculated energies in kcal/mol (electronic energies, gas phase; best shapes found; machine-learned potential, ±0.7 kcal/mol)

| isomer | energy |
|---|---|
| C#CC(=S)SC | 0 |
| C#CC1(C)SS1 | 0 |
| C#CSC(C)=S | 0 |

---

| isomer | energy |
|---|---|
| C/C(F)=C/C1=CN=CNC1N | 0 |
| CC(F)=C=C1C=NCNC1N | 32 |
| CC(F)=C=C/C=N\CNC=N | 43 |
| CC(F)C#C/C=N\CNC=N | 43 |
| C=NC(N)C(=C=C(C)F)C=N | 47 |
| CC(F)=C=C(C=N)/C=N\CN | 49 |

---

| isomer | energy |
|---|---|
| C=C(CN)C(=C)C(C)=O | 0 |
| CC(=O)C1=C(CN)CC1 | 4 |
| C=C1[C@@H](N)[C@@]1(C)C(C)=O | 15 |
| CC1=C2CNCC2(C)O1 | 23 |

---

| isomer | energy |
|---|---|
| CCOC([O-])=C=[N+]=NCF | 0 |
| CCOC1(C#N)OCN1F | 23 |
| CCOC1=C=NN(F)CO1 | 72 |